Computed reactions, easiest found (gas phase, no zero-point energy; reactants and products apart; closed-shell steps only)

# S=C1CCC(Br)=N1

| product | barrier (kcal/mol) | reaction energy (kcal/mol) |
|---|---|---|
| SC1=CCC(Br)=N1 | 62.6 ± 0.5 | +5.3 ± 0.5 |
| S=C=NC1(Br)CC1 | 72.5 ± 2.1 | +15.5 ± 0.5 |
| SC1=NC(Br)=CC1 | 75.5 ± 0.5 | +4.4 ± 0.5 |
| Br[C@H]1C[C@H]2SC2=N1 | 94.5 ± 0.5 | +45.0 ± 0.5 |

---

# C#CO[SiH2]C.C=C1SC1=O

| product | barrier (kcal/mol) | reaction energy (kcal/mol) |
|---|---|---|
| C[SiH2]OC1=CCC(=C=O)S1 | 15.6 ± 0.7 | -63.0 ± 0.7 |
| C=C1SC=C(O[SiH2]C)C1=O | 17.6 ± 0.7 | -81.2 ± 0.7 |
| C[SiH2]OC1=CCC(=S)C1=O | 29.4 ± 0.7 | -77.8 ± 0.7 |

---

# C/C(O)=C(\C)OC#N

| product | barrier (kcal/mol) | reaction energy (kcal/mol) |
|---|---|---|
| C=C=C(C)O.N=C=O | 43.2 ± 0.6 | +8.0 ± 0.6 |
| Cc1oc(=N)oc1C | 46.2 ± 0.6 | -22.1 ± 0.6 |
| C=C=C(C)O.N#CO | 72.0 ± 0.6 | +32.7 ± 0.6 |
| C=C(O)C1(C)OC1=N | 73.3 ± 0.7 | +11.2 ± 0.6 |
| C=C=C(C)OC#N.O | 86.8 ± 0.6 | +32.2 ± 0.6 |